Reactions found by calculation (gas phase, no zero-point energy; reactants and products apart; closed-shell steps only; machine-learned potential, ±3 kJ/mol)

COC(C)[N:1]1C[SiH2]C(F)=C1[NH2:2] → COC(C)[NH+:1]1C[SiH2]C(F)=C1[NH-:2] ([1,3] hydrogen shift): broken N2–H3; formed N1–H3; barrier 229 kJ/mol; energy change +133 kJ/mol

C[O:1][CH:2](N1C[SiH2]C(F)=C1N)[CH3:3] → C[OH:1].NC1=C(F)[SiH2]CN1[CH:2]=[CH2:3] (loss of methanol): broken O1–C2, C3–H4; formed O1–H4; barrier 252 kJ/mol; energy change +80 kJ/mol

COC(C)N1C[SiH2:1][C:2](F)=C1N → CO[C@@H](C)N1C[SiH-:1][C@@H:2](F)C1=[NH2+] ([1,2] hydrogen shift): broken Si1–H3; formed C2–H3; barrier 275 kJ/mol; energy change +96 kJ/mol

C[CH:3]([O:2][CH3:1])[N:4]1C[SiH2][C:5](F)=C1N → C[CH:3]=[O:2].NC1=[N:4]C[SiH2][C:5]1(F)[CH3:1] (loss of acetaldehyde): broken C1–O2, C3–N4; formed C1–C5; barrier 319 kJ/mol; energy change -21 kJ/mol

COC(C)[N:1]1C(N)=C(F)[SiH2:3][CH2:2]1 → COC(C)/[N:1]=C(N)/C(F)=[SiH:3]\[CH3:2] (rearrangement): broken N1–C2, Si3–H4; formed C2–H4; barrier 351 kJ/mol; energy change +70 kJ/mol

COC(C)N1C[SiH2:1][C:2]([F:3])=C1[NH2:4] → COC(C)N1C[SiH:1]=[CH:2]C1=[NH:4].[FH:3] (loss of hydrogen fluoride): broken Si1–H5, C2–F3, N4–H6; formed C2–H5, F3–H6; barrier 384 kJ/mol; energy change +93 kJ/mol

C[Si:1]1(O)C[C:2]1=S.SCC1([SH:3])CC1 → C[Si:1](O)(C[CH:2]=S)[S:3]C1(CS)CC1 (two become one): broken Si1–C2, S3–H4; formed Si1–S3, C2–H4; barrier 93 kJ/mol; energy change -284 kJ/mol

CO/C(C(=O)[CH2:2]O)=[N:1]\C → COC(/C([O-])=[CH:2]/O)=[NH+:1]\C ([1,4] hydrogen shift): broken C2–H3; formed N1–H3; barrier 166 kJ/mol; energy change +48 kJ/mol

C/N=[C:1](/C(=O)C[OH:3])[O:2]C → C/N=[C:1]1/C(=O)C[O:3]1.C[OH:2] (loss of methanol): broken C1–O2, O3–H4; formed C1–O3, O2–H4; barrier 259 kJ/mol; energy change +109 kJ/mol

O=C(CO)/C(=N/[CH3:1])[O:2][CH3:3] → O=C(CO)C(N=[CH2:1])=[O:2].[CH4:3] (loss of methane): broken C1–H4, O2–C3; formed C3–H4; barrier 293 kJ/mol; energy change +20 kJ/mol

CO/C(=N\[CH3:1])C(CO)=[O:2] → CO/C(N=[CH2:1])=C(/CO)[OH:2] ([1,5] hydrogen shift): broken C1–H3; formed O2–H3; barrier 346 kJ/mol; energy change +54 kJ/mol

C/C(=N\OC#N)C([CH2:3][CH2:2][CH3:1])=[O:4] → C/C(=N\OC#N)C(=[CH2:3])[OH:4].[CH2:1]=[CH2:2] (loss of ethylene): broken C1–H5, C2–C3; formed O4–H5; barrier 256 kJ/mol; energy change +144 kJ/mol

CC[CH2:1]C(/C(C)=N/OC#N)=[O:2] → CC/[CH:1]=C(/C(C)=N/OC#N)[OH:2] ([1,3] hydrogen shift): broken C1–H3; formed O2–H3; barrier 312 kJ/mol; energy change +25 kJ/mol

C[C@]1(CCl)O[C@H:2]([Cl:3])[CH2:1]1 → CC1(CCl)O[CH:2]=[CH:1]1.[ClH:3] (loss of hydrogen chloride): broken C1–H4, C2–Cl3; formed Cl3–H4; barrier 197 kJ/mol; energy change +112 kJ/mol

ClC[C@:2]1([CH3:1])C[C@@H:3]([Cl:4])[O:5]1 → ClC[C:2](C[CH:3]=[O:5])=[CH2:1].[ClH:4] (loss of hydrogen chloride): broken C1–H6, C2–O5, C3–Cl4; formed Cl4–H6; barrier 214 kJ/mol; energy change +30 kJ/mol

C[C@@:1]1(CCl)[CH2:2][C@@H:3](Cl)[O:4]1 → C[C:1](CCl)=[CH2:2].Cl[CH:3]=[O:4] (retro-[2+2] cycloaddition): broken C1–O4, C2–C3; barrier 228 kJ/mol; energy change +31 kJ/mol

C[C@:1]1([CH2:2][Cl:3])O[C@H](Cl)[CH2:4]1 → C[C@:1]1([Cl:3])O[C@H](Cl)[CH2:4][CH2:2]1 (rearrangement): broken C1–C4, C2–Cl3; formed C1–Cl3, C2–C4; barrier 276 kJ/mol; energy change -87 kJ/mol

C[C@@:1]1(CCl)[CH2:2][C@@H:3](Cl)[O:4]1 → C[C:1](CCl)=[O:4].Cl[CH:3]=[CH2:2] (retro-[2+2] cycloaddition): broken C1–C2, C3–O4; barrier 288 kJ/mol; energy change +49 kJ/mol

O=[C:2](SCBr)[Cl:3].OCn1occo[nH:1]1 → O=[C:2](SCBr)[n:1]1occon1CO.[ClH:3] (exchange): broken N1–H4, C2–Cl3; formed N1–C2, H4–Cl3; barrier 101 kJ/mol; energy change -33 kJ/mol